Calculated reactions (gas phase, no zero-point energy; relative to the pair in contact; ±3 kJ/mol)

OB(O)C1[CH2:1][S:2]1.[O-][N+]([O-])=[CH2:3] → O=[N+]([O-])[CH2:3][CH2:1]C(B(O)O)[S-:2] (two become one): broken C1–S2; formed C1–C3; activation energy 64 kJ/mol, ΔE = -78 kJ/mol

OB(O)[CH:2]1C[S:1]1.[O-][N+]([O-])=[CH2:3] → O=[N+]([O-])[CH2:3][CH:2](C[S-:1])B(O)O (two become one): broken S1–C2; formed C2–C3; activation energy 64 kJ/mol, ΔE = -77 kJ/mol

C=[N+]([O-])[O-:3].OB(O)[CH:2]1C[S:1]1 → C=[N+]([O-])[O:3][CH:2](C[S-:1])B(O)O (two become one): broken S1–C2; formed C2–O3; activation energy 120 kJ/mol, ΔE = +41 kJ/mol